Isomers by computed energy, kcal/mol (electronic energies, gas phase; best shapes found)

isomer,energy
Cc1ccc(/C=N/CC(N)=O)cc1,0.0
Cc1ccc([C@@H]2N[C@@H]2C(N)=O)cc1,12.6 ± 0.9
Cc1ccc([C@@H]2N[C@@H]2C(=N)O)cc1,25.2 ± 0.9
CC1=C[C@H]2OC(=N)[C@H]3N[C@H]3[C@@H]2C=C1,57.4 ± 0.9
CC1=C[C@@H]2C3=C[C@H]1O[C@@]2(N)[C@H]1N[C@@H]31,89.2 ± 0.9

---

isomer,energy
C=Nc1ncccc1N,0.0
C/N=C1/N=CC=CC1=N,31.2 ± 0.7
C=N[C@@]12N=CC[C@@H]1C2=N,59.0 ± 0.7
C/N=C1/N=CC=C=C1N,71.7 ± 0.7
C/N=C1/N=C=CC=C1N,75.5 ± 2.1

---

isomer,energy
CN(C)/C=N/Cc1ccncc1,0.0
CN(C)[C@@H]1N[C@H]1c1ccncc1,17.7 ± 0.8
CN(C)C(=N)/C=C1/C=CN=CC1,21.2 ± 0.8
C[N+](C)=CNC=C1C=C[N-]C=C1,32.7 ± 0.9

---

isomer,energy
O=C1C(O)=C(Cl)COC1CO,0.0
O=C1[C@@H](O)[C@@]2(Cl)CO[C@@H]1CO2,6.8 ± 0.8
O=C1[C@@H](O)C(Cl)=CO[C@@H]1CO,11.5 ± 0.8
OC1=C(O)[C@@]2(Cl)CO[C@@H]1CO2,15.3 ± 0.8
O/C=C(\O)C1COC(Cl)=CO1,25.2 ± 0.8
O[C@H]1[C@@]2(Cl)C[O+]3[C-](CO2)[C@]13O,73.3 ± 0.8